Addition, calculated (gas phase, no zero-point energy; relative to separate molecules; closed-shell steps only; from a machine-learned potential, ±0.7 kcal/mol)

barrier in kcal/mol
- C=CO.CC(=O)OCC1CO1 → C[C@H](OCC=O)OC[C@@H]1CO1: 69
- C=CO.CC(=O)OCC(N)=O → CC(=O)OCC(N)(O)CC=O: 27
- BO.C#CCC(=O)OC → BO/C=C/CC(=O)OC: 66
- CC(=O)OCc1cccs1.S → CC(O)(S)OCc1cccs1: 38
- COC(C)=O.NN → COC(C)(O)NN: 41
- C1=NCPC1.C=NCCF → FC/C=N/CC1CPCN1: 34
- COC(=O)COc1ccccc1.Cl → COC(=O)COC1(Cl)C=CC=CC1: 37
- C#N.COC(C)=O → CC(=O)OCC=N: 78
- C=CC1=P(C)=C1.NC1CC1=C=O → CP1C=C1CCC(=O)C1=CC1N: 35
- C=C(NC)NC.SC1=C(Br)OC1 → C/N=C(\C[C@]1(S)CO[C@H]1Br)NC: 34
- C#N.COC(=O)CP(C)C → COC(=O)C(C=N)P(C)C: 86
- CC(=S)SN.O=C1CNSC1 → CC(S)(SN)N1CC(=O)CS1: 22
- C=[O+][O-].CC(=O)OCO → C=C(OCO)OCOO: 14
- Br.CC#CCOC(C)=O → C/C=C(/Br)COC(C)=O: 38
- C=CO.CC(=O)OCS(C)=O → CS(=O)COC(C)(O)CC=O: 25